Calculated reactions (gas phase, no zero-point energy; relative to separate molecules)

From CCC(=C=O)C(=O)C#N
→ CCC1=C(C#N)OC1=O: barrier 20.2 ± 0.6 kcal/mol  (ring closure (ring of 4))
→ N#CC(=O)C1(C=O)CC1: barrier 68.1 ± 2.1 kcal/mol
→ C=C.N#CC(O)=C=C=O: barrier 69.8 ± 0.6 kcal/mol  (loss of ethylene)
→ C/C=C(\C=O)C(=O)C#N: barrier 73.7 ± 0.7 kcal/mol  ([1,3] hydrogen shift)
→ C=C.N#CC(=O)C#CO: barrier 77.5 ± 0.6 kcal/mol  (loss of ethylene)
→ C=C.N#CC(=O)C=C=O: barrier 91.2 ± 0.7 kcal/mol  (loss of ethylene)

---

From C=C1CON1.N/C(=C/F)CS
→ N[C@H](CS)[C@@H](F)CC1=NOC1: barrier 29.0 ± 0.8 kcal/mol  (addition)